Computed reactions and their energies (gas phase, electronic energies; reactants and products apart; machine-learned potential)

Reactions of C#CC=N.Nc1ccccc1

| product | reaction energy (kJ/mol) |
|---|---|
| N=CC1=C[C@@H]2C=C[C@@]1(N)C=C2 | -24 ± 3 |
| C=C(C=N)C1C=CC=CC1=N | -57 ± 3 |
| N=C/C=C/C1C=CC=CC1=N | -58 ± 3 |
| NC1=C[C@H]2NC=C=C[C@H]2C=C1 | 86 ± 3 |
| NC1=CC=C[C@H]2NC=C=C[C@@H]12 | 71 ± 3 |

* * *

Reactions of C=C(C)C(=C)C1(NC)CC=N1

| product | reaction energy (kJ/mol) |
|---|---|
| C=C/N=C(\NC)C(=C)C(=C)C | -47 ± 3 |
| C=C/N=C(/NC)C(=C)C(=C)C | -77 ± 3 |
| C#N.C=C(C)C(=C)C(=C)NC | -10 ± 3 |

* * *

Reactions of CBC.N=Cc1ccc(N)cc1

| product | reaction energy (kJ/mol) |
|---|---|
| CB(C)C1(C=N)C=CC(N)=CC1 | 25 ± 4 |
| CBC[C@@]1(C=N)C=C[C@H](N)C=C1 | 99 ± 4 |

* * *

Reactions of O/C=C(\O)CF

| product | reaction energy (kJ/mol) |
|---|---|
| C=C(O)C=O.F | -8 ± 2 |
| OC/C(O)=C/F | 19 ± 2 |
| O=CC(=O)CF.[H][H] | 112 ± 2 |
| O.OC=C=CF | 139 ± 2 |

* * *

Reactions of Br.N=CCN

| product | reaction energy (kJ/mol) |
|---|---|
| N=CC(N)Br.[H][H] | 43 ± 2 |

* * *

Reactions of CCO.N=CC=O

| product | reaction energy (kJ/mol) |
|---|---|
| CCOC(O)C=N | -68 ± 2 |